Computed reactant, transition state and product (gas phase, electronic energies; ±0.7 kcal/mol)

N[C@H]1C(=C=S)SN[C@@]1(N)O → NSC(=C=S)C(N)C(N)=O

17
reactant, positions in Å
N 1.478 -0.312 1.387
C 0.452 0.367 0.627
C 1.020 0.904 -0.660
C 1.308 2.141 -0.974
S 1.683 3.606 -1.346
S 1.147 -0.475 -1.758
N -0.320 -1.171 -1.157
C -0.728 -0.541 0.138
N -1.910 0.263 0.049
O -1.019 -1.563 1.050
H 1.979 -0.965 0.796
H 1.046 -0.840 2.134
H 0.018 1.157 1.235
H -1.051 -0.974 -1.830
H -2.712 -0.296 -0.211
H -1.791 1.028 -0.602
H -0.588 -2.351 0.708

17
transition state, 34 kcal/mol above the reactant
N 1.421 -0.419 1.409
C 0.477 0.383 0.676
C 1.028 0.771 -0.665
C 1.175 1.990 -1.116
S 1.392 3.422 -1.703
S 1.325 -0.674 -1.687
N -0.057 -1.503 -1.241
C -0.889 -0.311 0.460
N -1.920 0.481 0.227
O -1.137 -1.518 0.898
H 1.866 -1.075 0.778
H 0.959 -0.950 2.135
H 0.246 1.287 1.248
H -0.738 -1.444 -1.993
H -2.833 0.073 0.125
H -1.768 1.428 -0.078
H -0.535 -1.962 0.110

17
product, -17 kcal/mol relative to the reactant
N 1.411 -0.411 1.605
C 0.477 0.407 0.867
C 0.928 0.610 -0.565
C 0.938 1.780 -1.165
S 0.950 3.160 -1.882
S 1.454 -0.759 -1.566
N 0.106 -1.743 -1.765
C -0.947 -0.187 0.842
N -1.905 0.660 0.397
O -1.182 -1.324 1.206
H 1.884 -1.037 0.962
H 0.893 -1.008 2.240
H 0.396 1.395 1.332
H -0.620 -1.324 -2.327
H -2.843 0.315 0.303
H -1.668 1.548 -0.002
H -0.263 -2.105 -0.896

Changing bonds at start, saddle and product (Å; atoms numbered as listed): N7–C8 1.50, 2.24, 3.21; O10–H17 0.96, 1.09, 2.42; N7–H17 2.22, 1.50, 1.01